Lowest calculated barriers found (gas phase, no zero-point energy; relative to separate molecules; ±0.6 kcal/mol)

reaction, reaction energy, barrier (kcal/mol)
CC([BH2-]S/C=C/C1=[NH+]C1)/N=N/O>>C[C@H]1[BH2-]S/C=C/[C@@]2(CN2)/[N+](O)=N\1  20.1  29.3
C[SiH2]/C(C)=N\C(N)=O>>C[C@H]1N=C(N)O[Si@@H]1C  -27.5  32.1
C=C1C=C2SC12.C=CC(=N)C#N>>C=C1[C@H]2CC=C(C#N)N[C@]23S[C@H]13  -91.1  1.7
C=C1C=C2SC12.C=CC(=N)C#N>>C=CC(=N)C(=N)C1C(=C)C2=C1S2  3.3  47.8
C=C1C=C(Br)OC1NO>>C=C(/C=N/O)/C=C(\O)Br  -5.7  26.3
C=C1C=C(Br)OC1NO>>O=C(Br)/C=C1/CC1NO  12.8  33.6
C=C1C=C(Br)OC1NO>>CC1=C[C@]2(Br)ON[C@H]1O2  5.1  41.7